Substituent effects on [R]CN[O-] ([1,2] shift of a group), computed (gas phase, electronic energies; closed-shell steps only; lowest routes found; ±0.5 kcal/mol)

R = methyl: CCN[O-] → CCO[NH-]

R,barrier relative to R = H / kcal/mol,reaction energy / kcal/mol
difluoromethyl,-33,+17
carboxymethyl,-26,+17
tert-butyl,-2,+16
methoxymethyl,0,+20
H,0,+16
4-methoxyphenyl,0,+17
isopropyl,0,+18
methyl,0,+17
(R = H: 75 kcal/mol)